Lowest calculated barriers found (gas phase, electronic energies; relative to separate molecules; products apart, ions in contact; closed-shell steps only; from a machine-learned potential)

C=CCC(=C)C(C)(C)CF

| product | barrier (kcal/mol) | reaction energy (kcal/mol) | kind |
|---|---|---|---|
| CC(C)(CF)[C@@]12CC[C@@H]1C2 | 64.8 ± 2.1 | 8.6 ± 0.7 |  |
| C#CC(C)(C)CF.C=CC | 70.1 ± 0.7 | 33.6 ± 0.7 | loss of propene |
| C=C/C=C(/C)C(C)(C)CF | 76.0 ± 0.7 | -1.5 ± 0.7 | [1,3] hydrogen shift |
| C=CCC(=C)C(=C)C.CF | 91.9 ± 2.1 | 21.9 ± 0.7 | loss of fluoromethane |
| CC(C)(CF)C1=CCCC1 | 104.3 ± 0.8 | -20.5 ± 0.7 |  |

CCC1(C)CCCN1S

| product | barrier (kcal/mol) | reaction energy (kcal/mol) | kind |
|---|---|---|---|
| CCC1(C)CCC=N1.S | 60.7 ± 2.1 | 1.3 ± 0.6 | loss of hydrogen sulfide |
| C.C/C=C1\CCCN1S | 90.7 ± 2.1 | 16.2 ± 0.7 | loss of methane |
| CC1(C)CCCN(S)C1 | 108.6 ± 0.6 | -4.3 ± 0.6 |  |

CCNSCO.S=CC(S)SS

| product | barrier (kcal/mol) | reaction energy (kcal/mol) | kind |
|---|---|---|---|
| CCNSCO[C@@H](S)[C@@H](S)SS | 25.6 ± 0.8 | -13.9 ± 0.8 | addition |

C/N=N/C(O)Br.C=CSC(=C)S

| product | barrier (kcal/mol) | reaction energy (kcal/mol) | kind |
|---|---|---|---|
| C=CSC(=S)CN(NC)C(O)Br | 15.7 ± 0.9 | -23.8 ± 0.8 | addition |
| C=CSC(=S)CN(C)NC(O)Br | 17.9 ± 0.9 | -18.9 ± 0.8 | addition |

C=NC(F)CF.O=CP12=NC1C2

| product | barrier (kcal/mol) | reaction energy (kcal/mol) | kind |
|---|---|---|---|
| OC(C/N=C(\F)CF)P12=NC1C2 | 31.3 ± 0.8 | -24.6 ± 0.8 | addition |

CC(=O)OOC(C)C=O

| product | barrier (kcal/mol) | reaction energy (kcal/mol) | kind |
|---|---|---|---|
| CC(=O)O.CC=O.[C-]#[O+] | 29.4 ± 0.4 | -56.7 ± 0.4 |  |
| CC(=O)C=O.CC(=O)O | 30.5 ± 0.4 | -57.6 ± 0.4 | loss of acetic acid |
| CC1=COC(C)(O)OO1 | 47.6 ± 0.4 | 6.2 ± 0.4 |  |

C=C(C)C(CC)C(=C)CCC

| product | barrier (kcal/mol) | reaction energy (kcal/mol) | kind |
|---|---|---|---|
| CC/C=C1\CC[C@@H](C)[C@H]1CC | 66.8 ± 2.0 | -16.8 ± 0.5 |  |

CN/C(Cl)=C(/O)S

| product | barrier (kcal/mol) | reaction energy (kcal/mol) | kind |
|---|---|---|---|
| CNC(Cl)=C=S.O | 43.6 ± 0.5 | 22.6 ± 0.5 | loss of water |
| CNC(Cl)=C=O.S | 51.2 ± 0.5 | 25.1 ± 0.5 | loss of hydrogen sulfide |
| C.N=C(Cl)C(O)=S | 63.1 ± 2.1 | -5.8 ± 0.5 | loss of methane |

C/C(O)=[NH+]/C(C)(O)C(C)(C)O

| product | barrier (kcal/mol) | reaction energy (kcal/mol) | kind |
|---|---|---|---|
| CC(=O)/[NH+]=C(\C)C(C)(C)O.O | 22.3 ± 0.8 | 8.7 ± 0.8 | loss of water |

C=COC1(C)CNC=C1S

| product | barrier (kcal/mol) | reaction energy (kcal/mol) | kind |
|---|---|---|---|
| CC1=C(S)C(CC=O)NC1 | 24.8 ± 0.7 | -13.6 ± 0.7 | [3,3] sigmatropic shift |
| CC=O.Cc1c[nH]cc1S | 28.8 ± 0.7 | -13.7 ± 0.7 | loss of acetaldehyde |
| C[C@@H]1O[C@@]2(C)CN[C@@H]1C2=S | 32.8 ± 0.7 | -8.8 ± 0.7 |  |
| C[C@@]12CN[C@@H](CCO1)C2=S | 41.9 ± 0.7 | -12.3 ± 0.7 |  |
| C[C@@]12CN=C[C@]1(S)CCO2 | 56.6 ± 0.7 | -20.1 ± 0.7 |  |

C[C@@H](CN)C/C=C/[C@H](N)O

| product | barrier (kcal/mol) | reaction energy (kcal/mol) | kind |
|---|---|---|---|
| CC(CN)C/C=C/C=O.N | 41.3 ± 0.7 | 6.0 ± 0.7 | loss of ammonia |
| C=CCC(N)O.C=CCN | 64.5 ± 0.7 | 24.5 ± 0.7 |  |

C=C(C1=CCO1)C(C)O

| product | barrier (kcal/mol) | reaction energy (kcal/mol) | kind |
|---|---|---|---|
| C=CC(=O)C(=C)C(C)O | 29.1 ± 0.4 | -25.4 ± 0.4 | ring opening |
| C=C=C1CCO1.CC=O | 49.4 ± 0.4 | 28.5 ± 0.4 | loss of acetaldehyde |
| C#CC(=C)C(C)O.C=O | 81.0 ± 0.4 | 22.8 ± 0.4 | retro-[2+2] cycloaddition |
| C=CC1=CCO1.CC=O | 89.7 ± 0.4 | 15.4 ± 0.4 | loss of acetaldehyde |